Calculated reactions (gas phase, no zero-point energy)

C=[C:1]1C(CCOC)=C[CH2:2]1>>C=[C:1]=C(C=[CH2:2])CCOC
broken C1-C2
activation energy 1.80 ± 0.02 eV; energy change 0.17 ± 0.02 eV

C=C1C[CH:1]=[C:2]1CCO[CH3:3]>>C=C1C[CH2:1][C:2]12CCO[CH2:3]2
broken C3-H4; formed C1-H4, C2-C3
activation energy 2.57 ± 0.09 eV; energy change -0.80 ± 0.02 eV

C=C1C[CH:1]=[C:2]1C[CH2:3]OC>>C=C1C[CH2:1][C@@:2]12C[C@@H:3]2OC
broken C3-H4; formed C1-H4, C2-C3
activation energy 3.09 ± 0.09 eV; energy change 0.28 ± 0.02 eV

COCCC1=C[CH2:2]C1=[CH2:1]>>COCCC1=C[CH:2]=C1[CH3:1]
broken C2-H3; formed C1-H3
activation energy 3.76 ± 0.02 eV; energy change 1.43 ± 0.02 eV

COCCC1=C[CH2:3][C:2]1=[CH2:1]>>COCC/C(=C/[CH3:3])[C:2]#[CH:1]
broken C1-H4, C2-C3; formed C3-H4
activation energy 4.65 ± 0.02 eV; energy change 0.19 ± 0.02 eV